Lowest calculated barriers found (gas phase, electronic energies; reactants and products apart; machine-learned potential)

reaction, barrier, reaction energy (kcal/mol)
CNC/C=C(\F)NC -> CN=C=CCNC.F | 52.1 ± 0.6 | 19.5 ± 0.6
CNC/C=C(\F)NC -> C/N=C(\F)CCNC | 60.5 ± 0.6 | -9.3 ± 0.6
CNC/C=C(\F)NC -> C=NCCC(F)NC | 73.8 ± 0.6 | -5.9 ± 0.6
C=CC(=O)CC(=C)CF -> CC1C/C(=C/F)CC1=O | 50.7 ± 0.7 | -19.1 ± 0.6
C=CC(=O)CC(=C)CF -> C=C(CF)CCC=C=O | 50.9 ± 0.6 | 5.6 ± 0.6
C=CC(=O)CC(=C)CF -> CC1C/C(=C\F)CC1=O | 51.4 ± 0.7 | -18.8 ± 0.6
C=CC(=O)CC(=C)CF -> C=CC1C=C(CF)CO1 | 74.1 ± 2.1 | 7.5 ± 0.6
C=CC(=O)CC(=C)CF -> C=CC1C/C(=C\F)CO1 | 83.5 ± 0.7 | 7.8 ± 0.6
C#Cc1nc(=N)[nH]o1.CSC1CCS1 -> C#Cc1nc(N)no1.CSC1CCS1 | 30.7 ± 1.0 | -21.4 ± 1.0
C#Cc1nc(=N)[nH]o1.CSC1CCS1 -> N=C1NOC(=C=CCSC2CCS2)N1 | 64.5 ± 1.0 | -9.9 ± 1.0
C#Cc1nc(=N)[nH]o1.CSC1CCS1 -> CSC1(C=C=C2NC(=N)NO2)CCS1 | 64.9 ± 1.0 | -13.5 ± 1.0